Calculated relative energies of isomers, kcal/mol (electronic energies, gas phase; best shapes found; ±0.6 kcal/mol)

CC(/C=C/S)C(=O)O  0.0
C/C=C/C(S)=C(O)O  15.1
CC1CC(=S)C1(O)O  23.8
CC1C=C(S)C1(O)O  29.9
C[C@@H]1C[C@@]2(S)O[C@@]12O  44.4

---

OC(Cl)C1=[O+]CC=C1  0.0
OCC1(Cl)C=CC=[O+]1  9.5
Cl[C@@]12CO[C@@H]1C=C[OH+]2  52.7

---

CCC(Br)(CNC)C(=O)CO  0.0
CC[C@@]1(Br)CN(C)[C@@]1(O)CO  11.1
CCC(Br)(CNC)/C(O)=C\O  13.4

---

C/C(C#N)=N/O  0.0
C/C(C#N)=[NH+]\[O-]  8.1
N=CC1=NOC1  33.4
CC(=C=N)N=O  34.1
CON=C=C=N  57.1

---

C=C1C[C@H](N)C[C@](C)(Br)[C@@H]1S  0.0
C=C1C[C@H](CN)[C@](C)(Br)[C@@H]1S  6.3
C=C1C[C@@H](CN)[C@](C)(Br)[C@@H]1S  6.7
CC1(C)S[C@H]1[C@@](C)(Br)/C=C/N  12.6
C=C(C)[C@@H](S)[C@@](C)(Br)/C=C/N  18.7
C/C(=C/S)CC(N)/C=C(\C)Br  20.6

---

C=C(C)C#CCCN  0.0
CC(C)=C=C=CCN  7.9
CC(C)C#CC1CN1  15.2
CC(C)=C=C=[C-]C[NH3+]  69.1